Loss of methane: 13 computed examples (gas phase, no zero-point energy; products apart; closed-shell steps only)

reaction energy in kcal/mol
C/C=C(/N)OC(C)(O)/N=C/C → C.C/C=C(/N)OC(=O)/N=C/C: 1.2 ± 0.8
CC(O)(F)/C=C/SC=O → C.O=CS/C=C/C(=O)F: 2.7 ± 0.6
COCSC(F)P → C.FC1POCS1: -19.9 ± 0.5
CC(=O)NCN=C=O → C.O=C=NCN=C=O: 18.9 ± 0.6
CN/C(O)=C(\C=O)C(C)N → C.CNC(=O)/C(C=O)=C\N: -7.1 ± 0.7
CO/C(=N/SC)C(C)C → C.COC(N=S)=C(C)C: 45.3 ± 2.1
C/C=C/CC(C)(N)SC → C.C/C=C/CC(=N)SC: 10.0 ± 0.6
C=CN(CF)C(C)N → C.C=CN(C=N)CF: 11.5 ± 0.6
CCPC(C)(CN)C(C)=O → C.C=PC(C)(CN)C(C)=O: 19.4 ± 0.7
CCN/N=C(\N)OCC → C.C=N/N=C(\N)OCC: 9.8 ± 0.6
CC[Si](C)(CF)NC → C.CC/[Si](CF)=N\C: 49.7 ± 0.6
COC[C@H]1CNC[C@H]1F → C.O=C[C@@H]1CNC[C@H]1F: -1.0 ± 0.6
C/C(=C\P(C)C)CO → C.C=C(/C=P/C)CO: 22.8 ± 0.6